Easiest reactions found, calculated (gas phase, electronic energies; reactants and products apart; machine-learned potential, ±3 kJ/mol)

reaction, reaction energy, barrier (kJ/mol)
NCC(F)=S.NPC(S)CO>>NC[C@@](F)(S)OC[C@H](S)PN,-53,119
NCC(F)=S.NPC(S)CO>>F.NCC(=S)SC(CO)PN,-48,183